Calculated barriers (electronic energies, gas phase; relative to separate molecules)

From BO/C(C=C)=C(/F)C=C
1. C=CC1=[O+][BH2-]CC=C1F; Ea = 0.91 ± 0.03 eV  (ring closure (ring of 6))
2. C=CC1=C(F)CCBO1; Ea = 1.09 ± 0.03 eV
3. C=C[C@@H](F)[C@]1(C=C)BO1; Ea = 2.47 ± 0.03 eV
4. C=CC1(F)BO/C1=C\C; Ea = 3.04 ± 0.03 eV
5. C=CC(F)C1=CCBO1; Ea = 3.09 ± 0.03 eV
6. BOC(=C=C=C)C=C.F; Ea = 3.96 ± 0.03 eV  (loss of hydrogen fluoride)
7. BOC(=C=C)/C(F)=C/C; Ea = 4.07 ± 0.03 eV  ([1,5] hydrogen shift)
8. BO/C(=C\C)C(F)=C=C; Ea = 4.10 ± 0.03 eV  ([1,5] hydrogen shift)

From CC/C(Cl)=C\Cl.P[C@@]12CC[C@@H]1O2
1. CC[C@](Cl)(CCl)P[C@@]12CC[C@@H]1O2; Ea = 1.88 ± 0.09 eV  (addition)